Calculated reactions, lowest barriers found (gas phase, no zero-point energy; products apart; ±1.3 kJ/mol)

# CC#CC(C)(O)CO
* C=O.CC=C=C(C)O, activation energy 203 kJ/mol, energy change 94 kJ/mol  (loss of formaldehyde)
* C=C(C#CC)CO.O, activation energy 278 kJ/mol, energy change 62 kJ/mol  (loss of water)
* C=C=C=C(C)CO.O, activation energy 306 kJ/mol, energy change 104 kJ/mol  (loss of water)
* C/C=C1/OC1(C)CO, activation energy 318 kJ/mol, energy change 28 kJ/mol
* C/C=C1/OCC1(C)O, activation energy 330 kJ/mol, energy change -16 kJ/mol
* C#CC.CC(=O)CO, activation energy 342 kJ/mol, energy change 52 kJ/mol